Computed reactions, easiest found (gas phase, electronic energies; reactants and products apart)

# CC1=CC12CN2.N[C@H]1C(F)[C@@H]1N
  C[C-]1[C@H]([NH2+][C@@H]2[C@@H](N)[C@@H]2F)[C@@]12CN2   Ea = 38.1 ± 0.9 kcal/mol; ΔE 25.8 ± 0.9 kcal/mol
# C/C([SiH3])=C/C(C)=C/[SiH3]
  CC(=[SiH2])/C=C(/C)C[SiH3]   Ea = 33.0 ± 0.6 kcal/mol; ΔE 17.6 ± 0.6 kcal/mol
  CC1=C[C@](C)([SiH3])[C@@H]1[SiH3]   Ea = 38.7 ± 0.6 kcal/mol; ΔE 9.3 ± 0.6 kcal/mol
  CC1=C[C@H](C)[SiH2][C@@H]1[SiH3]   Ea = 51.6 ± 0.6 kcal/mol; ΔE -25.5 ± 0.6 kcal/mol
  CC1=C[C@H](C)[SiH2][C@H]1[SiH3]   Ea = 54.5 ± 0.6 kcal/mol; ΔE -25.7 ± 0.6 kcal/mol
  C=C([SiH3])/C=C(/C)C[SiH3]   Ea = 68.8 ± 0.6 kcal/mol; ΔE 0.2 ± 0.6 kcal/mol
  C/C(C=[SiH2])=C\C(C)[SiH3]   Ea = 75.9 ± 0.6 kcal/mol; ΔE 19.2 ± 0.6 kcal/mol
# CCC(=C=NC)C(C)O
  CC=O.CCC#CNC   Ea = 46.6 ± 0.6 kcal/mol; ΔE 28.6 ± 0.6 kcal/mol
  CC=O.CCC=C=NC   Ea = 63.0 ± 0.6 kcal/mol; ΔE 15.4 ± 0.6 kcal/mol
  C=CC(=C=NC)CC.O   Ea = 65.0 ± 0.6 kcal/mol; ΔE 11.3 ± 0.6 kcal/mol
  C=C.CNC#CC(C)O   Ea = 65.7 ± 0.7 kcal/mol; ΔE 41.9 ± 0.6 kcal/mol
  CC[C@]1(/C=N/C)O[C@H]1C   Ea = 73.2 ± 0.6 kcal/mol; ΔE 1.0 ± 0.6 kcal/mol
  C.CCC(=C=NC)C=O   Ea = 91.9 ± 0.6 kcal/mol; ΔE 4.7 ± 0.6 kcal/mol
# C=C1CCN/C1=C/S
  CC1=C(C=S)NCC1   Ea = 25.0 ± 0.6 kcal/mol; ΔE -8.4 ± 0.6 kcal/mol
  S=C[C@]12C[C@H]1CCN2   Ea = 56.5 ± 2.1 kcal/mol; ΔE 7.8 ± 0.6 kcal/mol